Computed reactions and barriers (electronic energies, gas phase; ±2 kcal/mol)

CCO/C(=C/C(N=O)=[O:2])[NH2:1]>>CCOC(/C=C(/N=O)[OH:2])=[NH:1]
broken N1–H3; formed O2–H3
Ea = 5.3 kcal/mol, ΔE = +0.6 kcal/mol

CC[O:1]/C(=C/C(=O)N=O)[NH2:2]>>CC[OH+:1]C(/C=C(/[O-])N=O)=[NH:2]
broken N2–H3; formed O1–H3
Ea = 63.7 kcal/mol, ΔE = +52.1 kcal/mol